Loss of methane, calculated (gas phase, no zero-point energy; products apart, ions in contact; closed-shell steps only; machine-learned potential)

barrier, reaction energy in kJ/mol
C=NCC(C)(NC)OC → C.C=NC/C(=N\C)OC: 395 ± 3, 35 ± 3
C[C@H]1C=C(CN)[C@H](C)C1 → C.CC1=CC(CN)=CC1: 330 ± 3, 63 ± 3
CN1CCCC(F)=N1 → C.FC1=CCCN=N1: 356 ± 2, 115 ± 2
COCCN(C#[NH+])C(C)(C)C → C.CC(C)(C)N(C#[NH+])CC=O: 406 ± 9, 26 ± 3
C=CC(F)/C(C)=C(\N)CC → C.C=CC(F)C(=C)C(=C)N: 339 ± 9, 85 ± 3
CC[C@H]1CC(C)(C)[C@]1(C)O → C.CCC1CC(C)(C)C1=O: 381 ± 2, 33 ± 2
CCS[C@H](OC)[C@H](C)C=S → C.CCSC(=O)C(C)C=S: 442 ± 9, -53 ± 3
C/C=C(\CC)ON(C)C → C.C=CC(=C)ON(C)C: 346 ± 9, 77 ± 3
CC1(C)CCC(O)=C1Cl → C.CC1=C(Cl)C(O)=CC1: 335 ± 3, 78 ± 3
CC/C(O)=C(\C)C(C)F → C.CCC(=O)/C(C)=C\F: 301 ± 3, 48 ± 3